[1,2] shift of a group: 12 computed examples (gas phase, no zero-point energy; closed-shell steps only)

(barrier, reaction energy; kcal/mol)
NOP(F)C#CC(=O)C=O>>NP(=O)(F)C#CC(=O)C=O  46.8 ± 2.2  -74.8 ± 0.7
CC(N=S)[SiH2]CN>>C/C=[N+](\[S-])[SiH2]CN  8.2 ± 2.1  -30.3 ± 2.1
CCC(C)(BO)NC>>CC[BH-](O)/C(C)=[NH+]/C  27.4 ± 0.6  13.3 ± 0.6
C#CC(C)(Br)SC>>C#C[C-](C)[S+](C)Br  30.8 ± 0.5  16.8 ± 0.5
CC(C)(C)C(C=[OH+])c1ccccc1>>CC(C)(C)C(O)[CH+]c1ccccc1  15.8 ± 0.6  5.0 ± 0.5
C/C=C/C1(C)BOCPC1>>C=[PH]1CC(C)(/C=C/C)BO1  71.0 ± 0.8  3.3 ± 0.7
CB[C@@H]1NC[C@H]1C(=O)[SiH2]C>>C[SiH2]C(=O)C1C[NH+]=C[BH-]1C  9.3 ± 0.7  -27.1 ± 0.7
S=C1C=NS1>>[c-]1cns[s+]1  18.9 ± 2.1  -7.1 ± 0.4
C=C(CC)B(O)ON>>C=C(CC)B(O)[NH2+][O-]  40.5 ± 0.6  32.8 ± 0.6
C[C@@H](N)C[C@@H](P)OCN>>CC(N)CC=[PH2]OCN  64.6 ± 0.6  11.0 ± 0.6
C[Si](C)(C)N(N)P>>C[Si](C)(C)[NH2+][N-]P  40.0 ± 0.5  33.6 ± 0.5
CC(=C=CO)NN=S>>CC(=C=CO)NS#N  44.5 ± 2.1  2.8 ± 0.6